Calculated barriers (gas phase, electronic energies; closed-shell steps only; machine-learned potential)

Start: C=C=C1OC=C1S
→ C=C=C=C(S)C=O: barrier 22.0 ± 0.5 kcal/mol  (ring opening)
→ CC#COC=C=S: barrier 34.7 ± 0.6 kcal/mol
→ C=CC1=C([S-])C=[O+]1: barrier 46.9 ± 0.5 kcal/mol  ([1,4] hydrogen shift)

Start: C/N=C(/C)OON
→ CC(=O)N(C)[NH2+][O-]: barrier 0.5 ± 0.5 kcal/mol  ([2,3] sigmatropic shift)
→ CC(=O)N(C)ON: barrier 3.3 ± 2.1 kcal/mol  ([1,3] shift of a group)

Start: NC1=C(C=O)C(N)C1
→ N=C1CC(N)/C1=C/O: barrier 13.9 ± 0.6 kcal/mol  ([1,5] hydrogen shift)
→ C=C(N)/C(C=O)=C/N: barrier 24.8 ± 0.6 kcal/mol  (ring opening)
→ N=C1CC(N)/C1=C\O: barrier 62.9 ± 0.6 kcal/mol
→ N[C@@]12C[C@]1(N)/C2=C/O: barrier 71.7 ± 0.6 kcal/mol
→ CC(N)C(=C=N)C=O: barrier 91.5 ± 0.6 kcal/mol

Start: O=C1CCC(O)=C1O
→ O=C1CCC(=O)C1O: barrier 73.6 ± 0.3 kcal/mol
→ OC1=CCC(O)=C1O: barrier 82.4 ± 0.3 kcal/mol  ([1,3] hydrogen shift)
→ O=C1[C@@H](O)[C@]2(O)C[C@H]12: barrier 85.6 ± 0.3 kcal/mol
→ CCC(=O)C(O)=C=O: barrier 91.5 ± 0.3 kcal/mol
→ O=C=CC/C(O)=C/O: barrier 91.6 ± 0.3 kcal/mol

Start: COCOC(=[NH2+])C(C)Br
→ COCO/C([NH3+])=C(\C)Br: barrier 48.5 ± 0.6 kcal/mol
→ C=O.C=O.CC(Br)C=[NH2+]: barrier 58.1 ± 0.6 kcal/mol
→ CC(Br)C=[NH2+].COC=O: barrier 59.3 ± 0.6 kcal/mol
→ C=O.COC(=[NH2+])C(C)Br: barrier 68.3 ± 0.7 kcal/mol  (loss of formaldehyde)
→ C[C@@H](Br)[C@]1([NH3+])COCO1: barrier 84.2 ± 0.6 kcal/mol
→ CCBr.[NH2+]=C1COCO1: barrier 93.9 ± 0.6 kcal/mol
→ CO.[NH2+]=C1OCCC1Br: barrier 105.8 ± 0.7 kcal/mol  (loss of methanol)

Start: N/C=C/N(N)C(=O)C(O)=S
→ NC1CN(N)C(=O)C(=O)S1: barrier 34.7 ± 0.7 kcal/mol
→ N/N=C/C(N)SC(O)=C=O: barrier 48.0 ± 0.7 kcal/mol  ([3,3] sigmatropic shift)
→ NC/C=[N+](\N)C(=O)C(=O)[S-]: barrier 52.0 ± 0.7 kcal/mol  ([1,6] hydrogen shift)